Loss of water, calculated barrier (gas phase, electronic energies; closed-shell steps only)

barrier in kJ/mol
CC=C=C(P)C(C)O>>C=CC(P)=C=CC.O  299 ± 2
C=C(O)/C(F)=C(/CC)ON>>C=C=C(F)/C(=C\C)ON.O  406 ± 3
CCC(C)(C)/C=C/O>>C#CC(C)(C)CC.O  349 ± 1
CCN(CC(N)(O)CCl)OC>>CCN(CC(=N)CCl)OC.O  256 ± 3
NNNC=C(O)O>>NNNC=C=O.O  212 ± 2
CN[Si@@H](F)[C@@](C)(O)[C@H](C)N>>CN[SiH](F)/C(C)=C(/C)N.O  274 ± 3
C=C(CNO)NN>>C=C(C=N)NN.O  263 ± 2
COC(Br)CB(O)O>>O.OB1COC(Br)C1  322 ± 2
CC(O)/C(=C/N)N(C)O>>C/N=C(/C=N)C(C)O.O  99 ± 3
NC(O)C1=CCC=CN1N>>N=CC1=CCC=CN1N.O  214 ± 3
CC(C)C1(O)CCN1>>CC(C)C1=NCC1.O  227 ± 3
CC(Br)(C#N)CCSO>>CC(Br)(C#N)CC=S.O  235 ± 3